Loss of formaldehyde: 10 computed examples (electronic energies, gas phase; products apart; closed-shell steps only)

barrier, reaction energy in kcal/mol
CC(Cl)C=O → C=CCl.C=O: 84.0 ± 0.4, 32.9 ± 0.3
COCC(C=O)CCC#N → C=O.COC/C=C\CC#N: 79.0 ± 0.7, 34.3 ± 0.7
O=CC(CC1CCC1)B(O)O → C=O.OB(O)/C=C/C1CCC1: 67.8 ± 0.8, 33.9 ± 0.8
C=CCCC(C=O)C=O → C=CC/C=C\C=O.C=O: 72.0 ± 0.4, 28.2 ± 0.4
CC(C)CCC=O → C=CC(C)C.C=O: 77.9 ± 0.3, 31.3 ± 0.3
NC(C=O)CC(F)F → C=O.N=CCC(F)F: 91.9 ± 0.6, 27.3 ± 0.6
C#CC#CC(C)(CO)N=C → C#CC=C=C(C)N=C.C=O: 50.0 ± 0.7, 23.9 ± 0.7
CC(C=O)CO → C=O.CCC=O: 93.7 ± 0.3, 20.6 ± 0.2
CC(C)(N)C#CNCO → C=O.CC(C)(N)C#CN: 50.3 ± 0.6, 18.4 ± 0.6
CCCOCN=C=O → C=O.CCCN=C=O: 83.3 ± 0.6, 12.6 ± 0.6